Isomers by computed energy, eV (gas phase, electronic energies; best shapes found; ±0.02 eV)

BO/C=C\CCC(C)=O  0.00
[BH3-]/[O+]=C\C=C\CC(C)=O  1.71
[BH3-]/[O+]=C\C=C\CC(=C)O  2.09

CSC1=NCN(C)C1  0.00
CSC1C=NCN1C  0.20
C=N/C(=C/NC)SC  0.56
C=NC(/C=N/C)SC  0.79
C=N[C@H]1[C@H](SC)N1C  1.43